Calculated reactions, lowest barriers found (electronic energies, gas phase; reactants and products apart; closed-shell steps only; machine-learned potential)

{"reactant": "FC1=C(Br)CSC(=S)C1=S", "reactions_kcal_mol": [{"product": "C=C(Br)C1(F)SC(=S)C1=S", "barrier": 50.0, "reaction_energy": 11.2, "error": 0.7, "type": "[3,3] sigmatropic shift"}, {"product": "C=C(Br)C(F)=C=S.S=C=S", "barrier": 53.5, "reaction_energy": 21.4, "error": 0.7, "type": "retro-[4+2] cycloaddition"}, {"product": "FC1=C([S-])C(=S)[S+]=CC1Br", "barrier": 57.3, "reaction_energy": 40.9, "error": 2.1, "type": "[1,2] hydrogen shift"}, {"product": "FC1=C([S-])C2=[S+]CC1(Br)S2", "barrier": 59.1, "reaction_energy": 53.7, "error": 2.1, "type": "ring closure (ring of 5)"}, {"product": "FC1=C2SC1(Br)CSC2=S", "barrier": 59.7, "reaction_energy": 38.5, "error": 0.7, "type": "ring closure (ring of 4)"}, {"product": "FC1=C2S[C@]23SC[C@@]1(Br)S3", "barrier": 65.0, "reaction_energy": 38.3, "error": 2.1}, {"product": "Fc1c(Br)c[s+]c(S)c1[S-]", "barrier": 65.3, "reaction_energy": -1.8, "error": 2.1, "type": "[1,4] hydrogen shift"}, {"product": "FC1=C2SSC2SC=C1Br", "barrier": 69.2, "reaction_energy": 3.2, "error": 2.2}]}


{"reactant": "ClCC1=NOC1.N/C(C=O)=C/S", "reactions_kcal_mol": [{"product": "N[C@](C=O)(C=S)[C@@]1(CCl)CON1", "barrier": 15.9, "reaction_energy": -9.6, "error": 0.8, "type": "addition"}, {"product": "N[C@](C=O)(C=S)N1OC[C@H]1CCl", "barrier": 21.6, "reaction_energy": -6.2, "error": 0.8, "type": "addition"}]}


{"reactant": "C=C(C)OBC.CC(N)C(=N)O", "reactions_kcal_mol": [{"product": "C=C(C[C@](N)(O)[C@@H](C)N)OBC", "barrier": 38.7, "reaction_energy": -9.1, "error": 0.8, "type": "addition"}]}


{"reactant": "CB1CO1.CC/C=N/CN", "reactions_kcal_mol": [{"product": "COB(C)C(C)/C=N/CN", "barrier": 38.3, "reaction_energy": -34.4, "error": 0.7}, {"product": "CB(O)CCC/C=N/CN", "barrier": 53.8, "reaction_energy": -46.3, "error": 2.1}]}


{"reactant": "C=N[C@H]1NC[C@@H]1C(C)(C)C[SiH3]", "reactions_kcal_mol": [{"product": "C=NC1[NH2+]C[C-]1C(C)(C)C[SiH3]", "barrier": 78.7, "reaction_energy": 63.0, "error": 0.8, "type": "hydrogen shift"}]}


{"reactant": "N=CC1(O)CO1.OC#C[SiH3]", "reactions_kcal_mol": [{"product": "N[C@H](C([SiH3])=C=O)[C@@]1(O)CO1", "barrier": -4.5, "reaction_energy": -49.1, "error": 0.7, "type": "addition"}, {"product": "N=CC1(O)CO1.O=C=C[SiH3]", "barrier": 24.7, "reaction_energy": -30.4, "error": 2.1, "type": "hydrogen shift, carried by another molecule"}, {"product": "O=C=C([SiH3])NCC1(O)CO1", "barrier": 32.6, "reaction_energy": -33.8, "error": 0.7, "type": "addition"}, {"product": "OC#C[SiH2]NCC1(O)CO1", "barrier": 44.6, "reaction_energy": -40.0, "error": 0.7, "type": "addition"}, {"product": "N=CC1(O/C(O)=C/[SiH3])CO1", "barrier": 46.9, "reaction_energy": -33.4, "error": 0.7, "type": "addition"}, {"product": "CC(O)(C=N)O[SiH2]C#CO", "barrier": 55.9, "reaction_energy": -68.8, "error": 0.7}]}


{"reactant": "C/C(S)=C/C#N.CC1=C(F)C1F", "reactions_kcal_mol": [{"product": "C=C(S)[C@H](C#N)[C@@]1(F)[C@H](C)[C@H]1F", "barrier": 30.1, "reaction_energy": -34.1, "error": 0.9, "type": "addition"}]}


{"reactant": "C=C1CN1C.CCSN[SiH3]", "reactions_kcal_mol": [{"product": "C=CCN(C)[SiH2]NSCC", "barrier": 33.8, "reaction_energy": -65.2, "error": 0.7}, {"product": "CCSN([SiH3])C1(C)CN1C", "barrier": 50.0, "reaction_energy": -31.8, "error": 0.7, "type": "addition"}]}